[R]C=CN(C)C with hydroxide (addition): computed barriers against R (gas phase, no zero-point energy; relative to the pair in contact; lowest routes found; from a machine-learned potential)

R = 4-methylphenyl: Cc1ccc(/C=C/N(C)C)cc1.[OH-] → Cc1ccc([CH-]C(O)N(C)C)cc1

barrier, kJ/mol
Cc1ccc(/C=C/N(C)C)cc1.[OH-] → Cc1ccc([CH-]C(O)N(C)C)cc1: 50 ± 4
CC(=O)O/C=C/N(C)C.[OH-] → CC(=O)O[CH-]C(O)N(C)C: 42 ± 3
CN(C)/C=C/Cl.[OH-] → CN(C)C(O)[CH-]Cl: 51 ± 2
CC(=O)C/C=C/N(C)C.[OH-] → CC(=O)C[CH-]C(O)N(C)C: 77 ± 3
C=CN(C)C.[OH-] → [CH2-]C(O)N(C)C: 85 ± 2